Calculated reaction path (gas phase, electronic energies; machine-learned potential, ±0.02 eV)

CB(C)C(Cl)(Cl)CCl → CB(Cl)C(C)(Cl)CCl

Start (Å)
C 0.0 -1.3 0.9
B -0.2 0.2 0.5
C -0.2 1.3 1.6
C -0.3 0.5 -1.0
Cl 0.1 2.2 -1.5
Cl -2.1 0.3 -1.2
C 0.4 -0.5 -2.0
Cl 2.1 -0.5 -1.8
H -0.5 -2.0 0.3
H -0.3 -1.5 2.0
H 1.1 -1.6 0.8
H -0.6 1.0 2.6
H 0.8 1.6 1.7
H -0.7 2.2 1.2
H 0.2 -0.2 -3.0
H 0.0 -1.5 -1.8

Saddle point (Å), 1.18 eV above the start
C -0.4 -1.4 0.7
B -0.7 0.2 0.3
C -0.0 1.2 1.4
C -0.0 0.5 -1.1
Cl -0.3 2.0 -1.8
Cl -2.5 0.5 0.1
C 0.9 -0.3 -1.9
Cl 2.4 -0.0 -1.1
H -0.9 -2.1 -0.0
H -0.9 -1.6 1.6
H 0.6 -1.6 0.8
H -0.5 1.0 2.4
H 1.0 1.0 1.5
H -0.2 2.2 1.1
H 0.9 -0.1 -2.9
H 0.6 -1.4 -1.7

Product (Å), -1.09 eV from the start
C -0.9 -1.7 0.4
B -1.2 -0.2 0.0
C 0.6 1.2 1.0
C -0.0 0.8 -0.4
Cl -0.6 2.2 -1.3
Cl -2.8 0.4 0.1
C 1.0 0.0 -1.2
Cl 2.5 0.9 -1.5
H -0.8 -2.3 -0.6
H -1.8 -2.2 0.9
H -0.0 -1.9 0.9
H -0.2 1.7 1.6
H 1.0 0.4 1.5
H 1.4 1.9 0.8
H 0.6 -0.2 -2.2
H 1.3 -0.9 -0.7

Bond lengths, start to saddle to product (Å; atoms in order): B2–C3 1.56, 1.63, 2.50; C4–Cl6 1.81, 2.72, 2.89; B2–Cl6 2.58, 1.90, 1.74; C3–C4 2.73, 2.58, 1.53